Calculated reactions, lowest barriers found (gas phase, electronic energies; products apart; from a machine-learned potential, ±0.019 eV)

CC#CC(N)O
* CC#CC=O.N, activation energy 1.81 eV, ΔE +0.41 eV  (loss of ammonia)
* CC#CC=N.O, activation energy 2.28 eV, ΔE +0.42 eV  (loss of water)
* C#CC.NC=O, activation energy 2.48 eV, ΔE -0.04 eV
* CC(O)=C=CN, activation energy 2.57 eV, ΔE -0.09 eV  ([1,3] shift of a group)
* C=C=C=CN.O, activation energy 2.92 eV, ΔE +0.89 eV  (loss of water)

---

COC/N=C(/N)C#CO
* CO/C=N/C(N)=C=CO, activation energy 1.47 eV, ΔE -0.62 eV  ([1,5] hydrogen shift)

---

C=C=C(C)CC(=C)C(O)Cl
* C=C=C(C)CC(=C)C=O.Cl, activation energy 1.24 eV, ΔE +0.29 eV  (loss of hydrogen chloride)
* C=C[C@]1(C)CC(=C)[C@H](Cl)O1, activation energy 2.42 eV, ΔE -0.95 eV
* C#C[C@]1(C)C[C@]1(C)[C@H](O)Cl, activation energy 2.90 eV, ΔE +0.20 eV